Easiest reactions found, calculated (gas phase, electronic energies; products apart; closed-shell steps only; machine-learned potential, ±3 kJ/mol)

**CC(C)(F)C(=O)Cl**
1. CC(C)(Cl)C(=O)F; ΔE -25 kJ/mol, barrier 246 kJ/mol
2. C=C(C)C(=O)Cl.F; ΔE 51 kJ/mol, barrier 262 kJ/mol  (loss of hydrogen fluoride)
3. CC(CF)C(=O)Cl; ΔE 12 kJ/mol, barrier 390 kJ/mol
4. CC(F)(C=O)CCl; ΔE 51 kJ/mol, barrier 479 kJ/mol


**CNN=C=C(C)C(C)C**
1. C=N.CC(C)C(C)C#N; ΔE -118 kJ/mol, barrier 114 kJ/mol
2. C=[NH+][N-]/C=C(\C)C(C)C; ΔE 24 kJ/mol, barrier 150 kJ/mol  ([1,4] hydrogen shift)
3. C/N=N/C=C(/C)C(C)C; ΔE -58 kJ/mol, barrier 223 kJ/mol  ([1,3] hydrogen shift)
4. C/N=N/[C]C(C)C(C)C; ΔE 43 kJ/mol, barrier 248 kJ/mol  ([1,4] hydrogen shift)
5. CN/N=C1/CC1C(C)C; ΔE 39 kJ/mol, barrier 315 kJ/mol


**C=N[C@H](NC)[C@@H](C)[C@H](C)F**
1. C/N=C/[C@@H](C)[C@H](C)F.C=N; ΔE 63 kJ/mol, barrier 205 kJ/mol
2. C=C[C@H](C)[C@H](N=C)NC.F; ΔE 61 kJ/mol, barrier 246 kJ/mol  (loss of hydrogen fluoride)